Substituent effects on [R]C(=C)C with phosphaethene (addition), computed (electronic energies, gas phase; relative to separate molecules; lowest routes found; from a machine-learned potential, ±0.02 eV)

R = fluoro: C=C(C)F.C=P → C=C(F)CPC

barrier, eV
C=C(C)C(=O)O.C=P → C=C(CPC)C(=O)O: 0.55
C=C(C)C=O.C=P → C=C(C=O)CPC: 0.57
C=C(C)S(C)=O.C=P → C=C(CPC)S(C)=O: 0.63
C=C(C)CCl.C=P → C=C(CCl)CPC: 0.65
C=C(C)C(=C)C.C=P → C=C(C)C(=C)CPC: 0.66
C=CC.C=P → C=CCPC: 0.67
C=C(C)OC(C)=O.C=P → C=C(CPC)OC(C)=O: 0.70
C=C(C)F.C=P → C=C(F)CPC: 0.83